Lowest calculated barriers found (gas phase, electronic energies; reactants and products apart; closed-shell steps only; from a machine-learned potential)

reaction, barrier, reaction energy (kJ/mol)
C=CC1(N)OC=C1N>>C=C/C(N)=C(/N)C=O,46 ± 2,-145 ± 2
C=CNCOC(=C)C>>C=CN=C.CC(C)=O,155 ± 2,+23 ± 2
C=CNCOC(=C)C>>C=C(C)O.C=CN=C,219 ± 2,+69 ± 2
C=CNCOC(=C)C>>C=CNCCC(C)=O,229 ± 2,-74 ± 2
C=CNCOC(=C)C>>C=C1CCCNCO1,251 ± 2,-49 ± 2
C=CNCOC(=C)C>>CC1CCC=NCO1,258 ± 2,-58 ± 2
C=CNCOC(=C)C>>C=CCC(C)=O.C=N,275 ± 2,+29 ± 2
C=CNCOC(=C)C>>C#CC.C=CNCO,345 ± 2,+135 ± 2
O=COO.O=S=O>>O=COOS(=O)O,74 ± 2,+9 ± 2
O=COO.O=S=O>>O=COS(=O)OO,158 ± 2,+45 ± 2
FC1=C2CN2S1.F[C@H]1CO[C@H]1Br>>F/C(=C1\CN1[S-])[O+]1C[C@H](F)[C@@H]1Br,175 ± 4,+62 ± 4
CC/C(N)=C1/SNC1(C)CC>>CCC(=N)[C-]1[SH+]NC1(C)CC,212 ± 3,+193 ± 3
C[C@H]1[C@H](O)[C@@]1(N)Cl>>C/C=C(/N)C(O)Cl,139 ± 2,-50 ± 2
C[C@H]1[C@H](O)[C@@]1(N)Cl>>C[C@@H]1C(=N)[C@H]1O.Cl,165 ± 2,+129 ± 2
C[C@H]1[C@H](O)[C@@]1(N)Cl>>CC1C(N)=C1O.Cl,226 ± 2,+180 ± 2
C[C@H]1[C@H](O)[C@@]1(N)Cl>>CCC(N)(Cl)C=O,312 ± 2,-76 ± 2
C[C@H]1[C@H](O)[C@@]1(N)Cl>>CC1=CC1(N)Cl.O,316 ± 2,+123 ± 2
CO[C@]1(C)C(=O)CC[C@@H]1C>>C=O.CC1=C(O)CCC1C,241 ± 2,+89 ± 2
CO[C@]1(C)C(=O)CC[C@@H]1C>>C=C1C(=O)CCC1C.CO,273 ± 2,+70 ± 2
CC(S)C1=NOCCN1O>>CC(S)C1=NOCC=N1.O,219 ± 3,-104 ± 3
CC(S)C1=NOCCN1O>>CC(S)C(=N)N(O)CC=O,238 ± 9,-126 ± 3
CC(S)C1=NOCCN1O>>C=CON/C(=N/O)C(C)S,327 ± 3,+63 ± 3
CC(S)C1=NOCCN1O>>C=CN(O)[C@H](N=O)[C@H](C)S,382 ± 3,+119 ± 3
CC(S)C1=NOCCN1O>>C=CN(O)[C@H](N=O)[C@@H](C)S,394 ± 3,+130 ± 3
C=CC1NC1=C.N=NP1[C@H]2O[C@H]21>>C=C[C@H]1N=C1CNNP1[C@H]2O[C@H]21,89 ± 4,-116 ± 4
C=CC1NC1=C.N=NP1[C@H]2O[C@H]21>>C=C1N/C1=C\CNNP1[C@H]2O[C@H]21,147 ± 4,-66 ± 4
S=C1N=NCC12NO2>>O=C1CN=NC(=S)N1,152 ± 9,-284 ± 2
S=C1N=NCC12NO2>>[O-]/[NH+]=C1\CN=NC1=S,152 ± 9,-68 ± 3
S=C1N=NCC12NO2>>O=C1NCN=NC1=S,161 ± 9,-224 ± 2
S=C1N=NCC12NO2>>[SH+]=C1N=NCC12[N-]O2,198 ± 9,+138 ± 9
S=C1N=NCC12NO2>>ONC1=CN=NC1=S,276 ± 2,-37 ± 2
O=NC#C/N=C1/C=CNC1>>N#CC#[N+][O-].c1cc[nH]c1,248 ± 3,-138 ± 3
O=NC#C/N=C1/C=CNC1>>O=NC#CNC1=CC=NC1,444 ± 3,+9 ± 3
C=CC#CNC(=C)C>>C=CC1=[C-][NH+]=C(C)C1,162 ± 2,+39 ± 2
C=CC#CNC(=C)C>>C=CC#CN=C(C)C,256 ± 2,-27 ± 2
C=CC#CNC(=C)C>>C#CC.C=CC=C=N,265 ± 2,+98 ± 2
C=CC#CNC(=C)C>>CC1=NC=C=CCC1,291 ± 2,-23 ± 2
C=CC#CNC(=C)C>>C=CC#C[NH2+]C(=C)[CH2-],356 ± 2,+325 ± 2